Retro-[2+2] cycloaddition, calculated (electronic energies, gas phase; products apart; closed-shell steps only; from a machine-learned potential)

reaction energy, barrier in kcal/mol
COC(=C=N)C1(O)NCO1>>C=N.COC(=C=N)C(=O)O  -10.2 ± 0.7  39.7 ± 0.7
C[C@H]1O[C@@H]2CC(=O)[C@H]12>>CC=O.O=C1C=CC1  7.9 ± 0.3  50.3 ± 0.3
CO[C@H]1CC[C@@H]1ON>>C=C.CO/C=C\ON  27.8 ± 0.6  75.1 ± 0.7
C[C@H]([BH2-]/[S+]=C/[C@@H]1CNO1)/C=N/N>>C=N.CC([BH2-]/[S+]=C/C=O)/C=N/N  -20.4 ± 0.8  37.3 ± 2.2
C[C@H](C=N)[C@H]1CCO1>>C=C.CC(C=N)C=O  8.1 ± 0.6  66.0 ± 0.6
C[C@H]1CC(=S)[C@]1(C)[SiH3]>>C/C=C(\C)[SiH3].C=C=S  28.1 ± 0.6  45.9 ± 0.6